Easiest reactions found, calculated (electronic energies, gas phase; relative to separate molecules; products apart, ions in contact; closed-shell steps only)

reaction, barrier, reaction energy (kJ/mol)
CC1OC1=C=O.CNCC(=S)Cl>>CNC[C@]([S-])(Cl)[C@@]1(C#[O+])O[C@@H]1C  27 ± 4  -24 ± 4
CC1OC1=C=O.CNCC(=S)Cl>>CNCC(=S)O/C(Cl)=C1\OC1C  131 ± 4  -102 ± 4
C/C(=N\O)C(Cl)(OCl)C(=O)O>>CC(Cl)(NO)C(=O)Cl.O=C=O  148 ± 3  -243 ± 3
C/C(=N\O)C(Cl)(OCl)C(=O)O>>CC1=[N+]([O-])C(O)(O)C1(Cl)OCl  228 ± 3  107 ± 3
C/C(=N\O)C(Cl)(OCl)C(=O)O>>CC#[N+]O.O=C(O)C(=O)Cl.[Cl-]  252 ± 9  223 ± 9
C/C(=N\O)C(Cl)(OCl)C(=O)O>>C/C(N=O)=C(\OCl)C(=O)O.Cl  257 ± 3  126 ± 3
FC1CC[SiH2]1.NC=C=C(O)Cl>>CCC(F)[SiH2]NC=C=C(O)Cl  167 ± 3  -175 ± 3
C/C=C(/CC)CC(C)=N>>C=C[C@]1(CC)C[C@]1(C)N  176 ± 3  73 ± 3
C/C=C(/CC)CC(C)=N>>C=CC(=C)CC.CC=N  289 ± 9  111 ± 3
C/C=C(/CC)CC(C)=N>>CCC(=CC(C)=N)CC  350 ± 3  1 ± 3
C/C=C(/CC)CC(C)=N>>CC[C@H]1CC(C)=N[C@H]1C  369 ± 3  -62 ± 3
C/C=C(/CC)CC(C)=N>>C/C=C1/CCC(C)(N)C1  374 ± 3  -36 ± 3
C/C=C(/CC)CC(C)=N>>C/C=C(\C)CC.CC#N  395 ± 3  26 ± 3
C/C=C(/CC)CC(C)=N>>C.C/C=C(/CC)CC#N  421 ± 3  22 ± 3
NC1(N)C(=S)COC1=S>>N.N=C1C(=S)COC1=S  216 ± 3  63 ± 3
NC1(N)C(=S)COC1=S>>NC1(N)C(=S)OC=C1S  216 ± 3  3 ± 3
NC1(N)C(=S)COC1=S>>C=C([S-])C(N)=[NH2+].O=C=S  227 ± 9  -42 ± 3
NC1(N)C(=S)COC1=S>>NC1(N)C(=S)C=[O+]C1[S-]  331 ± 3  159 ± 9
C#CC12[BH2-][O+]1CCO2>>BC1=C=COCCO1  203 ± 2  19 ± 2
C#CC12[BH2-][O+]1CCO2>>C#CC1(OCC)BO1  266 ± 2  -98 ± 2
CN(C#N)/C=C/F>>C=[N+](C#N)[CH-]CF  236 ± 2  161 ± 2
CN(C#N)/C=C/F>>C/N=C/C(F)C#N  239 ± 2  -35 ± 2
CN(C#N)/C=C/F>>Cn1[c-][nH+]c(F)c1  310 ± 2  -1 ± 2
CN(C#N)/C=C/F>>C#CN(C)C#N.F  333 ± 2  125 ± 2
CN(C#N)/C=C/F>>C#CF.CN=C=N  357 ± 2  213 ± 2
CN(C#N)/C=C/F>>C#N.CN=C=CF  428 ± 9  127 ± 2
CSCC(=O)O.O=NC1C=C1O>>CSCC(=O)O[C@]1(O)C[C@@H]1N=O  84 ± 4  -163 ± 4
CN/C=C(N)/C(N)=C/S>>CN/C=C(\N)C(=[NH2+])C[S-]  155 ± 3  44 ± 3
CN/C=C(N)/C(N)=C/S>>CNCC(=[NH2+])/C([NH-])=C/S  212 ± 3  113 ± 3
CN/C=C(N)/C(N)=C/S>>C/N=C\C(N)=C(/N)CS  362 ± 3  27 ± 3
C=C(OCC)[C@H](S)[C@@H](C)N>>CCO[C@@]1(C)S[C@@H]1[C@@H](C)N  184 ± 3  -8 ± 3
C=C(OCC)[C@H](S)[C@@H](C)N>>C.C=C(OCC)C(S)C=N  378 ± 9  78 ± 3
CB(C)N1ONC1=O.[C-]#[N+]/C=C/F>>CB(C)N1ON(/C=N\C=C\F)C1=O  123 ± 4  -107 ± 4
CB(C)N1ONC1=O.[C-]#[N+]/C=C/F>>CB(C)N1ON=C1O.[C-]#[N+]/C=C/F  168 ± 4  51 ± 4
CCC/C(C)=C/S[SiH3]>>C=C.C=C(C)CS[SiH3]  257 ± 2  120 ± 2
CCC/C(C)=C/S[SiH3]>>C=C(C=S)CCC.[SiH4]  265 ± 2  173 ± 2
CCC/C(C)=C/S[SiH3]>>CCCC(C)=C=S.[SiH4]  307 ± 2  189 ± 2